Computed reactions, easiest found (electronic energies, gas phase; products apart; closed-shell steps only)

**C/C(C=O)=C1\C[C@@H](P)[C@@H]1O**
  C/C(=C/O)C1=C(O)C(P)C1   Ea = 38.1 ± 0.7 kcal/mol; reaction energy +3.7 ± 0.7 kcal/mol  ([1,5] hydrogen shift)
  CC1=C2C[C@@H](P)[C@@H]2O[C@H]1O   Ea = 53.1 ± 0.7 kcal/mol; reaction energy +9.4 ± 0.7 kcal/mol
  C=C1[C@@H](O)[C@@]12C[C@@H](P)[C@@H]2O   Ea = 64.8 ± 2.1 kcal/mol; reaction energy +35.4 ± 0.7 kcal/mol
  C/C(C=O)=C(/C=O)CCP   Ea = 78.7 ± 0.7 kcal/mol; reaction energy -10.8 ± 0.7 kcal/mol
**N#Cc1ccc(C(Cl)CO)cc1**
  C=C(Cl)c1ccc(C#N)cc1.O   Ea = 70.1 ± 0.8 kcal/mol; reaction energy +11.6 ± 0.8 kcal/mol  (loss of water)
  N#CC1=CC=C2[C@@H](Cl)CO[C@@H]2C1   Ea = 85.7 ± 0.9 kcal/mol; reaction energy +25.0 ± 0.8 kcal/mol
  C=O.N#Cc1ccc(CCl)cc1   Ea = 96.6 ± 0.8 kcal/mol; reaction energy +21.7 ± 0.8 kcal/mol  (loss of formaldehyde)